[1,3] shift of a group, calculated barrier and reaction energy (gas phase, electronic energies; closed-shell steps only; machine-learned potential)

(barrier, reaction energy; eV)
- FC1=COC1(Cl)Cl → FC1=C(Cl)OC1Cl: 2.65 ± 0.02, -0.12 ± 0.02
- C/[O+]=C(\O)CCO → C[OH+]C(=O)CCO: 2.38 ± 0.01, +0.77 ± 0.01
- C[C@]1(Cl)C(=O)CC[Si@@H]1Br → C/C(Cl)=C1/CC[SiH](Br)O1: 2.01 ± 0.03, -0.69 ± 0.03
- C/C(=C\N=O)CCl → C=C(C)C(Cl)N=O: 2.55 ± 0.09, +0.22 ± 0.02
- CC1(S)CC1=C=O → C/C(S)=C1/CC1=O: 2.17 ± 0.02, +0.27 ± 0.02
- CC(C)SC(=N)O → CC(C)NC(O)=S: 3.10 ± 0.09, -0.49 ± 0.02
- CCC#CSC(C)OC → CCC(=C=S)C(C)OC: 1.97 ± 0.03, -0.53 ± 0.03
- CC1(S)OCC1=N → CC1=C(NS)CO1: 2.34 ± 0.09, +0.94 ± 0.02
- O=C=C([C@H](O)F)[C@]1(F)N[C@H]1F → O=C1N[C@@H](F)C(F)=C1[C@H](O)F: 1.76 ± 0.03, -2.07 ± 0.03
- CC#CC1(O)CS1 → CC(O)=C=C1CS1: 3.07 ± 0.02, +0.18 ± 0.02